[R]CC(=O)OC(C)=O with hydrogen cyanide: computed barriers against R (gas phase, electronic energies; relative to separate molecules; lowest routes found; ±4 kJ/mol)

R = 2-oxopropyl: C#N.CC(=O)CCC(=O)OC(C)=O → CC(=O)CCC(=O)O/C=N\C(C)=O

| R | barrier (kJ/mol) | reaction energy (kJ/mol) |
|---|---|---|
| vinyl | 154 | -35 |
| chloro | 155 | -27 |
| methoxycarbonyl | 155 | -29 |
| 2-oxopropyl | 164 | -27 |
| dimethylamino | 165 | -26 |